Calculated reaction energies (gas phase, no zero-point energy; reactants and products apart; closed-shell steps only; machine-learned potential)

reaction, reaction energy (kcal/mol)
COC(=O)/C=C/Br.c1c[nH]cn1>>COC(=O)[C@@H]1[C@@H](Br)[C@@H]2N=C[C@H]1N2  -6.1 ± 0.8
COC(=O)/C=C/Br.c1c[nH]cn1>>COC1=C[C@@H](Br)[C@@H]2NC=N[C@@H]2O1  5.7 ± 0.8
COC(=O)/C=C/Br.c1c[nH]cn1>>CO/C(O)=C/C(Br)c1ncc[nH]1  -7.2 ± 0.8
COC(=O)/C=C/Br.c1c[nH]cn1>>COC(=O)[C@@H](CBr)[C@H]1C=NC=N1  -10.5 ± 0.8
COC(=O)/C=C/Br.c1c[nH]cn1>>COC(=O)/C=C(/Br)C1C=NCN1  3.9 ± 0.8
CCC(CN)OO>>C=N.CCC=O.O  -31.9 ± 0.5
COC1=CC(N)([SiH3])NCC1>>CO/C(=C/C(=N)[SiH3])CCN  11.1 ± 0.7
COC1=CC(N)([SiH3])NCC1>>C=NC(N)([SiH3])CC(=C)OC  17.9 ± 0.7
COC1=CC(N)([SiH3])NCC1>>C=C(CCNC(=N)[SiH3])OC  4.6 ± 0.7
COC1=CC(N)([SiH3])NCC1>>CO[C@@H]1CCN[C@@]2([SiH3])N[C@@H]12  15.6 ± 0.7
CCC(C)(ON)SC#CN>>C=C(CC)ON.NC=C=S  15.8 ± 0.7
CCC(C)(ON)SC#CN>>C/C=C(/C)ON.NC=C=S  16.5 ± 0.7
CCC(C)(ON)SC#CN>>CCC(C)(O[NH-])[S+]=C=CN  41.5 ± 2.1
CCC(C)(ON)SC#CN>>C=C(CC)SC#CN.NO  20.4 ± 0.7
CCC(C)(ON)SC#CN>>CCC(C)(ON)S[C]C=N  25.8 ± 0.7
BC1=C([C@@H](O)BC)[C@]1(C)O>>BC1=C(C)C/1=C(/O)BC.O  5.6 ± 0.7
C=C/C=C/OC.COC(=O)/C=C/CO>>COC(=O)[C@@H]1[C@@H](CO)CC=C[C@@H]1OC  -38.2 ± 0.6
C=CC(P)CS.N=CNC#CO>>N=CNC(=C=O)CCC(P)CS  -52.8 ± 0.8
C=CC(P)CS.N=CNC#CO>>N=C[NH+]1[C-]=C(O)CC1C(P)CS  1.3 ± 0.9
C=CC(P)CS.N=CNC#CO>>OC#C/N=C\NCCC(P)CS  -20.1 ± 0.8
CCOC(CO)[SiH2]NC>>CCO.CN[SiH2]/C=C/O  3.6 ± 0.6
CCOC(CO)[SiH2]NC>>C=N.CCOC([SiH3])CO  40.2 ± 0.6
CCOC(CO)[SiH2]NC>>C=O.CCOC[SiH2]NC  19.1 ± 0.6